Calculated reactions, lowest barriers found (gas phase, no zero-point energy; reactants and products apart; closed-shell steps only)

**CO/N=C(\C)CO**
1. CON/C(C)=C/O; Ea = 277 ± 2 kJ/mol; reaction energy 61 ± 2 kJ/mol
2. C.C=C(CO)N=O; Ea = 339 ± 2 kJ/mol; reaction energy 118 ± 9 kJ/mol
3. C/C=N\OC.C=O; Ea = 399 ± 2 kJ/mol; reaction energy 98 ± 2 kJ/mol
4. CO/N=C(\C)C=O.[H][H]; Ea = 402 ± 2 kJ/mol; reaction energy 97 ± 2 kJ/mol

* * *

**CC(F)C1NN1.CCCC=C=O**
1. CCC[C@H](C=O)C1([C@@H](C)F)NN1; Ea = 257 ± 4 kJ/mol; reaction energy -113 ± 4 kJ/mol

* * *

**C=C(O)C(=O)[C@H]1C[C@@H](C)N1C**
1. C[C@@H]1C[C@H]([C@]2(O)CC2=O)N1C; Ea = 171 ± 3 kJ/mol; reaction energy 126 ± 3 kJ/mol
2. C=NC(C)C/C=C(/O)C(=C)O; Ea = 247 ± 3 kJ/mol; reaction energy 22 ± 3 kJ/mol
3. C=[N+]1[C@H](C)C[C@@H]1/C([O-])=C(/C)O; Ea = 282 ± 3 kJ/mol; reaction energy 182 ± 3 kJ/mol

* * *

**C=CO/C(=C/C)CCP**
1. CC#CCCP.CC=O; Ea = 247 ± 3 kJ/mol; reaction energy 72 ± 3 kJ/mol
2. C#C.CCC(=O)CCP; Ea = 258 ± 3 kJ/mol; reaction energy 79 ± 3 kJ/mol
3. CC=C=CCP.CC=O; Ea = 259 ± 3 kJ/mol; reaction energy 79 ± 3 kJ/mol
4. CC1CCO/C1=C\CP; Ea = 280 ± 9 kJ/mol; reaction energy -84 ± 3 kJ/mol
5. CC1CCO/C1=C/CP; Ea = 285 ± 9 kJ/mol; reaction energy -76 ± 3 kJ/mol
6. C/C=C1\C[C@H](P)[C@H](C)O1; Ea = 351 ± 3 kJ/mol; reaction energy -84 ± 3 kJ/mol
7. C/C=C1\CCPCCO1; Ea = 373 ± 3 kJ/mol; reaction energy -74 ± 3 kJ/mol
8. C=CO[C@H]1CCP[C@H]1C; Ea = 383 ± 3 kJ/mol; reaction energy -78 ± 3 kJ/mol

* * *

**SC1(CCBr)CCO1**
1. OCCC(=S)CCBr; Ea = 139 ± 2 kJ/mol; reaction energy -40 ± 2 kJ/mol
2. C=C(S)CCBr.C=O; Ea = 219 ± 2 kJ/mol; reaction energy 53 ± 2 kJ/mol
3. C=C.O=C(S)CCBr; Ea = 265 ± 2 kJ/mol; reaction energy -4 ± 2 kJ/mol
4. CCOC(=S)CCBr; Ea = 301 ± 2 kJ/mol; reaction energy -74 ± 2 kJ/mol

* * *

**C=CO/N=C/O**
1. CC=O.N#CO; Ea = 148 ± 2 kJ/mol; reaction energy -104 ± 2 kJ/mol
2. C=CONC=O; Ea = 173 ± 2 kJ/mol; reaction energy -14 ± 2 kJ/mol
3. C=CO.N#CO; Ea = 280 ± 2 kJ/mol; reaction energy -65 ± 2 kJ/mol
4. OC1C=CON1; Ea = 341 ± 2 kJ/mol; reaction energy -20 ± 2 kJ/mol